Computed reactant, transition state and product (gas phase, no zero-point energy; machine-learned potential, ±4 kJ/mol)

CS(=O)(=O)CC(=O)CO[N+](=O)[O-] → CS(=O)(=O)CC(=O)C=O.O=NO

Start (Å)
C 1.64 -0.85 -0.41
C 0.75 0.11 -1.17
O 0.53 -0.08 -2.34
C 0.10 1.26 -0.42
O 2.06 -0.28 0.82
N 1.84 -1.10 1.97
O 2.03 -0.50 2.98
O 1.54 -2.25 1.79
S -1.33 0.68 0.49
C -2.49 0.28 -0.78
O -0.93 -0.54 1.14
O -1.83 1.78 1.25
H 2.51 -1.09 -1.02
H 1.07 -1.76 -0.23
H -0.23 2.02 -1.12
H 0.75 1.67 0.34
H -2.78 1.19 -1.29
H -3.34 -0.16 -0.26
H -2.05 -0.44 -1.46

Saddle point (Å), 165 kJ/mol above the start
C 1.92 -0.52 -0.40
C 0.70 0.05 -1.07
O 0.35 -0.37 -2.15
C -0.05 1.15 -0.35
O 2.53 0.19 0.49
N 2.13 -0.83 2.10
O 2.50 -0.65 3.21
O 1.46 -1.78 1.68
S -1.53 0.49 0.38
C -2.59 0.19 -0.99
O -1.16 -0.77 0.96
O -2.11 1.51 1.20
H 2.50 -1.20 -1.03
H 1.39 -1.42 0.49
H -0.32 1.95 -1.04
H 0.52 1.55 0.49
H -2.87 1.14 -1.43
H -3.46 -0.32 -0.58
H -2.07 -0.44 -1.71

Product (Å), -101 kJ/mol from the start
C 2.18 -0.53 -0.91
C 0.93 0.18 -1.42
O 0.60 0.02 -2.57
C 0.17 1.05 -0.45
O 2.68 -0.25 0.15
N 1.11 0.03 2.85
O 1.84 0.30 3.72
O 0.78 -1.33 2.86
S -1.26 0.17 0.15
C -2.30 -0.00 -1.25
O -0.79 -1.14 0.52
O -1.91 0.99 1.12
H 2.59 -1.28 -1.60
H 0.17 -1.40 2.10
H -0.17 1.97 -0.93
H 0.75 1.26 0.45
H -2.65 0.98 -1.55
H -3.13 -0.62 -0.91
H -1.76 -0.49 -2.05

Changing bonds at start, saddle and product (Å; atoms numbered as listed): C1–H14 1.09, 1.37, 3.72; O5–N6 1.43, 1.95, 3.13; O8–H14 2.12, 1.25, 0.97